Loss of chloromethane, calculated (gas phase, no zero-point energy; products apart; closed-shell steps only; ±3 kJ/mol)

barrier, reaction energy in kJ/mol
- COC(C)(Cl)N(C)C(C)C → CCl.CO/C(C)=N/C(C)C: 354, +23
- C=NC(O)(CS)CCl → C=NC(=O)CS.CCl: 381, +53
- CS[C@](Cl)(CN)[C@H](N)O → CCl.NCC(=S)C(N)O: 331, +85
- COC(=N)C(N)(N)CCl → CCl.COC(=N)C(=N)N: 334, +55